Calculated reactions (gas phase, no zero-point energy; closed-shell steps only)

reactant: CC/C(C)=C(\C)[SiH2]C
product: C.C=C(C)C(=C)[SiH2]C
barrier: 328 ± 9 kJ/mol

reactant: CC/C(C)=C(\C)[SiH2]C
product: C.C=C(CC)C(C)=[SiH2]
barrier: 335 ± 2 kJ/mol

reactant: CC/C(C)=C(\C)[SiH2]C
product: CC[C@H](C)[C@]1(C)C[SiH2]1
barrier: 341 ± 9 kJ/mol

reactant: CC/C(C)=C(\C)[SiH2]C
product: C/C=C(/C)CC.C=[SiH2]
barrier: 357 ± 3 kJ/mol

reactant: C=CC(C)(C)C[OH2+]
product: C[C+](C)C(C)CO
barrier: 45 ± 1 kJ/mol

reactant: C=CC(C)(C)C[OH2+]
product: C[C+](CO)C(C)C
barrier: 61 ± 1 kJ/mol

reactant: C=CC(C)(C)C[OH2+]
product: C=CC[C+](C)C.O
barrier: 121 ± 1 kJ/mol

reactant: C=CC(C)(C)C[OH2+]
product: C=CC(C)(C)C=[OH+].[H][H]
barrier: 278 ± 1 kJ/mol